Computed reactant, transition state and product (gas phase, no zero-point energy; machine-learned potential, ±0.4 kcal/mol)

CCCC1CCC1=C=O → O=C1CCC[C@H]2CC[C@@H]12

Reactant (Å):
C 2.45 0.17 0.00
C 1.25 1.10 -0.14
C 0.25 0.97 1.01
C -0.97 0.11 0.72
C -1.91 0.54 -0.45
C -1.92 -0.90 -1.01
C -0.82 -1.23 -0.01
C -0.03 -2.25 0.16
O 0.71 -3.15 0.29
H 3.01 0.40 0.91
H 2.15 -0.87 0.06
H 3.14 0.27 -0.84
H 0.76 0.90 -1.10
H 1.61 2.13 -0.20
H 0.76 0.58 1.89
H -0.13 1.96 1.29
H -1.55 -0.02 1.64
H -1.41 1.24 -1.13
H -2.87 0.96 -0.16
H -2.85 -1.43 -0.81
H -1.67 -1.02 -2.06

Transition state (Å), 59.4 kcal/mol above it:
C 1.99 -0.27 -0.04
C 1.36 1.06 -0.36
C 0.32 1.44 0.68
C -0.79 0.38 0.74
C -2.00 0.46 -0.23
C -1.89 -1.06 -0.49
C -0.51 -0.95 0.10
C 0.69 -1.58 -0.19
O 1.02 -2.54 -0.91
H 2.54 -0.25 0.90
H 1.21 -1.40 0.85
H 2.59 -0.73 -0.81
H 0.92 1.02 -1.35
H 2.15 1.82 -0.37
H 0.81 1.52 1.66
H -0.12 2.42 0.46
H -1.16 0.28 1.76
H -1.76 1.04 -1.13
H -2.94 0.83 0.19
H -2.58 -1.64 0.12
H -1.93 -1.42 -1.52

Product (Å), at -30.2 kcal/mol:
C 1.93 -0.19 -0.31
C 1.34 1.22 -0.38
C 0.34 1.44 0.75
C -0.74 0.38 0.78
C -1.77 0.26 -0.36
C -1.70 -1.28 -0.22
C -0.34 -1.09 0.48
C 0.82 -1.21 -0.49
O 0.85 -2.04 -1.36
H 2.38 -0.34 0.68
H -0.11 -1.73 1.34
H 2.68 -0.37 -1.07
H 0.86 1.36 -1.35
H 2.14 1.96 -0.33
H 0.88 1.43 1.70
H -0.12 2.43 0.66
H -1.27 0.41 1.73
H -1.35 0.58 -1.32
H -2.73 0.75 -0.22
H -2.45 -1.65 0.48
H -1.70 -1.88 -1.12

Changing bonds at start, saddle and product (Å; atoms numbered as listed): C1–H11 1.09, 1.64, 3.04; C1–C8 3.47, 1.85, 1.51; C7–H11 2.99, 1.93, 1.09